Loss of methanol, calculated barrier and reaction energy (gas phase, no zero-point energy; products apart; closed-shell steps only)

barrier, reaction energy in kcal/mol
CO[C@@]1(C)N(C(C)=N)[C@@]1(C)O | CC(=N)/N=C(\C)C(C)=O.CO | 31.4 ± 0.8 | -3.4 ± 0.8
CO/C(O)=C\OC(Cl)Br | CO.O=C=COC(Cl)Br | 43.7 ± 0.6 | 22.2 ± 0.6
CCC[C@@H](O)[C@](C)(O)OC | CCCC(O)C(C)=O.CO | 46.1 ± 0.4 | 12.2 ± 0.4
CO[C@@]1(O)[C@@H](C)N[SiH2][C@@H]1N | CO.C[C@H]1N[SiH2][C@H](N)C1=O | 46.4 ± 0.7 | 10.7 ± 0.7
CO[C@@H](O)[C@H](C)N=N | CC(C=O)N=N.CO | 49.1 ± 0.6 | 17.2 ± 0.6
CCC[C@@H](N)[C@@H](O)OC | CCCC(N)C=O.CO | 50.5 ± 0.6 | 17.9 ± 0.6
CONC(C)C#CC(C)=N | CC(=N)C#CC(C)=N.CO | 58.9 ± 0.7 | -22.1 ± 0.7
COC/C=C(\C=O)CCl | C=CC(=C=O)CCl.CO | 75.9 ± 2.1 | 14.2 ± 0.6
C=C(CC(C)(C)N)OC | C=C=CC(C)(C)N.CO | 85.4 ± 0.6 | 34.0 ± 0.6
C[C@@H](F)[C@@](C)(O)N(C)C | C/N=C(\C)C(C)F.CO | 98.3 ± 0.6 | 18.8 ± 0.6